Addition, calculated barrier and reaction energy (electronic energies, gas phase; relative to separate molecules; closed-shell steps only)

(barrier, reaction energy; kJ/mol)
C#CC1=CN1.N=C=C(O)F | N=C(/C=C/C1=CN1)C(=O)F | 62 ± 3 | -371 ± 3
C/N=c1\sonc1S.O=C1CC=C1Cl | C/N=C1\SON([C@@]2(Cl)C=CC2=O)[C@H]1S | 217 ± 4 | 11 ± 4
O=NPC=S.S=CC1BC1 | O=N/P=C/SSCC1BC1 | 41 ± 9 | -125 ± 9
CC#C/C=C/O.CS[Si](C)(O)P | CC=C=C[C@@H](O)P[Si@@](C)(O)SC | 137 ± 4 | -74 ± 4
CC1=CC=NC1.O=C1CC1(O)S | C[C@@]1(S[C@@]2(O)CC2=O)CC=NC1 | 187 ± 4 | -92 ± 4
C=C(N)CP.NN1C/C1=C/P | N=C(CP)C[C@@H](P)[C@H]1CN1N | 140 ± 3 | -147 ± 3
C=C=C(O)[SiH3].OCCC(F)Cl | O/C([SiH3])=C\COCCC(F)Cl | 238 ± 3 | -116 ± 3
C=CC1=CNO1.N#CSCN | C=CC1=CN(C(=N)SCN)O1 | 190 ± 3 | -63 ± 3
O/C=C(/O)S.O=C1CCNC1 | O=C(S)[C@@H](O)[C@]1(O)CCNC1 | 54 ± 3 | -128 ± 3
N=C=C(S)C=O.O=CC=C=CO | N=CC(S)(C=O)/C(C=C=O)=C/O | 172 ± 4 | -166 ± 4
CC(=O)CSO.CSC1=C(C)N1 | CSC1=C(C)N1C(C)(O)CSO | 68 ± 4 | -68 ± 4
CNC#CO.N[C@@H](F)[C@H]1NO1 | CN[C@@H]([C]O)N[C@@H](F)[C@H]1NO1 | 226 ± 3 | -21 ± 3
C=C(N)N.C=C=NC[SiH3] | C=C(/N=C/[SiH3])C(C)(N)N | 143 ± 3 | -103 ± 3
CC1=CC=NC1.O=C1CC1(O)S | C[C@@H]1CN=C[C@H]1O[C@]1(S)CC1=O | 220 ± 4 | -33 ± 4
C=COC(F)=S.ClCC1=CON1 | C[C@@H](OC(F)=S)[C@H]1ON=C1CCl | 95 ± 4 | -182 ± 4